Isomers by computed energy, kcal/mol (gas phase, no zero-point energy; best shapes found; from a machine-learned potential)

| isomer | energy |
|---|---|
| C=C/C=C/C(CC=O)OC | 0.0 |
| C=CC(/C=C/OC)CC=O | 5.0 ± 0.4 |
| C=C/C=C/C(OC)OC=C | 12.9 ± 0.4 |

| isomer | energy |
|---|---|
| C=CC(CC=O)C(=O)O | 0.0 |
| OC1=C[C@@H]2CO[C@@H](C2)O1 | 8.0 ± 0.4 |
| C=COC/C=C\C(=O)O | 14.3 ± 0.4 |

| isomer | energy |
|---|---|
| CNCC(BO)C=O | 0.0 |
| CNCCBOC=O | 2.4 ± 0.6 |
| CNC[C@@H]1BO[C@H]1O | 17.3 ± 0.6 |
| BOC(O)/C=C/NC | 19.0 ± 0.6 |
| BOC(O)/C=C\NC | 20.0 ± 0.6 |

| isomer | energy |
|---|---|
| O=CCC(F)/C=C/CCl | 0.0 |
| C=COC(/C=C/F)CCl | 18.2 ± 0.6 |
| C/C=[O+]\[C-](/C=C/F)CCl | 57.8 ± 2.1 |